Computed barriers and reaction energies (gas phase, electronic energies; products apart; closed-shell steps only; from a machine-learned potential, ±0.9 kcal/mol)

O=CCS[CH2:1][O:2][c:3]1ccccc1 → O=CCS[CH:1]=[O:2].c1cc[cH:3]cc1 (fragmentation): broken C1–H4, O2–C3; formed C3–H4; barrier 100.0 kcal/mol; reaction energy -0.5 kcal/mol